Easiest reactions found, calculated (gas phase, no zero-point energy; reactants and products apart; closed-shell steps only; from a machine-learned potential)

Reactant: BO.CS(=O)(=O)CC(=O)O
Product: CS(=O)(=O)CC(O)OBO
Reaction energy: -35.7 ± 0.7 kcal/mol
Barrier: 14.5 ± 0.7 kcal/mol

Reactant: BO.CS(=O)(=O)CC(=O)O
Product: C[SH](=O)(CC(=O)O)OBO
Reaction energy: +8.9 ± 0.7 kcal/mol
Barrier: 26.7 ± 0.7 kcal/mol

Reactant: BO.CS(=O)(=O)CC(=O)O
Product: BOC(O)(O)CS(C)(=O)=O
Reaction energy: -1.3 ± 0.7 kcal/mol
Barrier: 43.4 ± 0.7 kcal/mol

---

Reactant: CC[C@@](C)(Cl)[C@@H](N)O
Product: C/C=C(\C)C(N)O.Cl
Reaction energy: +21.7 ± 0.6 kcal/mol
Barrier: 46.3 ± 0.6 kcal/mol

Reactant: CC[C@@](C)(Cl)[C@@H](N)O
Product: C=C(CC)C(N)O.Cl
Reaction energy: +23.4 ± 0.6 kcal/mol
Barrier: 52.4 ± 0.6 kcal/mol

Reactant: CC[C@@](C)(Cl)[C@@H](N)O
Product: CC/C(C)=C(\N)O.Cl
Reaction energy: +18.4 ± 0.6 kcal/mol
Barrier: 55.2 ± 0.6 kcal/mol

Reactant: CC[C@@](C)(Cl)[C@@H](N)O
Product: CCC(C)(Cl)C=N.O
Reaction energy: +14.9 ± 0.6 kcal/mol
Barrier: 60.1 ± 0.6 kcal/mol

Reactant: CC[C@@](C)(Cl)[C@@H](N)O
Product: CCC(C)Cl.NC=O
Reaction energy: +2.2 ± 0.6 kcal/mol
Barrier: 78.4 ± 0.6 kcal/mol

---

Reactant: C=C1CCC(Br)O1
Product: C=C(Br)CCC=O
Reaction energy: +6.7 ± 0.5 kcal/mol
Barrier: 61.0 ± 0.5 kcal/mol

Reactant: C=C1CCC(Br)O1
Product: C=C1CC(Br)CO1
Reaction energy: +4.0 ± 0.5 kcal/mol
Barrier: 67.2 ± 0.5 kcal/mol

Reactant: C=C1CCC(Br)O1
Product: BrC[C@@]12CC[C@@H]1O2
Reaction energy: +32.1 ± 0.5 kcal/mol
Barrier: 75.6 ± 0.5 kcal/mol

Reactant: C=C1CCC(Br)O1
Product: CC1=[O+][C-](Br)CC1
Reaction energy: +48.9 ± 2.1 kcal/mol
Barrier: 85.1 ± 0.6 kcal/mol

Reactant: C=C1CCC(Br)O1
Product: C=CCCC(=O)Br
Reaction energy: -2.5 ± 0.5 kcal/mol
Barrier: 88.0 ± 0.6 kcal/mol

---

Reactant: O=C(O)CC1CCC1.S
Product: OC(O)(S)CC1CCC1
Reaction energy: +7.3 ± 0.6 kcal/mol
Barrier: 41.4 ± 0.6 kcal/mol

Reactant: O=C(O)CC1CCC1.S
Product: O.O=C(S)CC1CCC1
Reaction energy: +6.6 ± 0.6 kcal/mol
Barrier: 45.3 ± 0.6 kcal/mol

Reactant: O=C(O)CC1CCC1.S
Product: CC(CCS)CC(=O)O
Reaction energy: -24.6 ± 0.6 kcal/mol
Barrier: 80.4 ± 2.1 kcal/mol

Reactant: O=C(O)CC1CCC1.S
Product: O=CCC1CCC1.OS
Reaction energy: +40.4 ± 0.6 kcal/mol
Barrier: 103.8 ± 0.6 kcal/mol

---

Reactant: CN1[C@@H](O)[C@]1(S)Cl
Product: CNC(O)C(=S)Cl
Reaction energy: -15.5 ± 0.5 kcal/mol
Barrier: 27.6 ± 0.5 kcal/mol

---

Reactant: C=C1CCOCC1C
Product: C=CC(=C)C(C)CO
Reaction energy: +10.6 ± 0.3 kcal/mol
Barrier: 77.8 ± 0.4 kcal/mol

Reactant: C=C1CCOCC1C
Product: C=C(CC)C(C)C=O
Reaction energy: +1.5 ± 0.3 kcal/mol
Barrier: 91.6 ± 2.0 kcal/mol

Reactant: C=C1CCOCC1C
Product: C=C(CC=O)C(C)C
Reaction energy: +2.5 ± 0.3 kcal/mol
Barrier: 92.5 ± 2.0 kcal/mol

Reactant: C=C1CCOCC1C
Product: C=C1CCOC1CC
Reaction energy: +2.7 ± 0.3 kcal/mol
Barrier: 137.1 ± 0.4 kcal/mol

---

Reactant: CC(C)C1(C)CCCC1
Product: C.C=CC1(C)CCCC1
Reaction energy: +20.6 ± 0.4 kcal/mol
Barrier: 93.9 ± 2.0 kcal/mol

Reactant: CC(C)C1(C)CCCC1
Product: C=C1CCCC1.CCC
Reaction energy: +22.7 ± 0.4 kcal/mol
Barrier: 109.0 ± 0.4 kcal/mol

Reactant: CC(C)C1(C)CCCC1
Product: CC1=CCCC1.CCC
Reaction energy: +19.2 ± 0.4 kcal/mol
Barrier: 112.2 ± 0.4 kcal/mol

---

Reactant: CN(C)C.O=C(O)CCCO
Product: CN(C)CC(=O)CCCO.O
Reaction energy: +10.1 ± 0.8 kcal/mol
Barrier: 80.9 ± 0.8 kcal/mol